Lowest calculated barriers found (gas phase, no zero-point energy; products apart; ±0.6 kcal/mol)

product, barrier, reaction energy (kcal/mol)

From CC[C@](O)(OP)[C@H](C)N
CCC(=O)C(C)N.OP	48.6	+13.0
C=CC(O)(CC)OP.N	75.0	+22.5  (loss of ammonia)
CC/C(OP)=C(/C)N.O	75.6	+20.7  (loss of water)
C/C=C(\OP)C(C)N.O	79.5	+22.9  (loss of water)
C/C=C(/OP)C(C)N.O	79.6	+23.9  (loss of water)
CC.CC(N)C(=O)OP	85.0	+4.0  (loss of ethane)
CCC(=O)OP.CCN	86.6	+5.8